Lowest calculated barriers found (gas phase, no zero-point energy; relative to separate molecules; closed-shell steps only; from a machine-learned potential)

reaction, barrier, reaction energy (kcal/mol)
C=C/C=C/C(C)C.N>>C/C=C\C(N)C(C)C,40.8 ± 0.6,-10.8 ± 0.6
C=C/C=C/C(C)C.N>>CC(C)C/C=C\CN,44.6 ± 0.6,-9.0 ± 0.6
C=C/C=C/C(C)C.N>>C=CCC(N)C(C)C,52.3 ± 0.6,-10.7 ± 0.6
C=C/C=C/C(C)C.N>>CC(C)/C=C/CCN,57.1 ± 0.6,-10.6 ± 0.6
C=C/C=C/C(C)C.N>>CC(C)/C=C/C(C)N,60.2 ± 0.6,-12.9 ± 0.6
C=C/C=C/C(C)C.N>>C/C=C/C(N)C(C)C,65.8 ± 0.6,-12.5 ± 0.6
C=C/C=C/c1ccc(Cl)cc1.N>>NC/C=C\Cc1ccc(Cl)cc1,38.2 ± 0.8,-5.6 ± 0.8
C=C/C=C/c1ccc(Cl)cc1.N>>C=CC(N)Cc1ccc(Cl)cc1,56.5 ± 0.8,-9.1 ± 0.8
C=C/C=C/Cl.N>>NC/C=C\CCl,41.0 ± 0.4,-9.8 ± 0.4
C=C/C=C/Cl.N>>NCC/C=C/Cl,53.9 ± 0.4,-11.4 ± 0.4
C=C/C=C/Cl.N>>CC(N)/C=C/Cl,60.0 ± 0.4,-13.1 ± 0.4
C=C/C=C/CC=C.N>>C=C/C=C/CC(C)N,56.8 ± 0.6,-17.2 ± 0.6
C=C/C=C/CC=C.N>>C=C/C=C/CCCN,59.0 ± 0.6,-14.3 ± 0.6
C=C/C=C/CC=C.N>>C=CC/C=C/C(C)N,60.2 ± 0.6,-13.0 ± 0.6
C=C/C=C/c1ccc(F)cc1.N>>C=CCC(N)c1ccc(F)cc1,55.7 ± 0.8,-8.4 ± 0.8
C=C/C=C/C#N.Nc1ccccc1>>N#C[C@H]1C=CC[C@@H]2C(N)=CC=C[C@H]12,33.2 ± 1.0,-8.0 ± 0.9
C=C/C=C/C#N.Nc1ccccc1>>C=CC(CC#N)Nc1ccccc1,49.4 ± 0.9,-13.0 ± 0.9
C=C/C=C/C#N.Nc1ccccc1>>C=C/C=C/C=N/C1C=CC=CC1=N,61.2 ± 0.9,25.6 ± 0.9
C=C/C=C/C#N.Nc1ccccc1>>C=C[C@H]1C=C=N[C@H]2C=CC=C(N)[C@@H]12,64.7 ± 0.9,57.7 ± 0.9
C=C/C=C\F.Nc1ccccc1>>N[C@@]12C=C[C@@H](C=C1)[C@H](/C=C\F)C2,36.5 ± 0.8,8.4 ± 0.8
C=C/C=C\F.Nc1ccccc1>>C[C@H](/C=C\F)[C@H]1C=CC=CC1=N,40.7 ± 0.9,5.7 ± 0.8
C=C/C=C\O.Nc1ccccc1>>NC1=CC(C/C=C/C=O)C=CC1,33.5 ± 0.8,1.3 ± 0.8
C=C/C=C\O.Nc1ccccc1>>N=C1C=CC=CC1CC/C=C\O,43.1 ± 0.8,6.2 ± 0.8
C=C/C=C\O.Nc1ccccc1>>C=C[C@H](C=O)[C@@H]1C=CC(N)=CC1,46.3 ± 0.9,7.9 ± 0.8
C=C/C=C\O.Nc1ccccc1>>Nc1ccccc1C/C=C/CO,72.4 ± 0.8,-19.0 ± 0.8
C=C/C=C/C.Nc1ccccc1>>C/C=C/[C@H]1C[C@@]2(N)C=C[C@@H]1C=C2,39.7 ± 0.8,9.0 ± 0.8
C=C/C=C/C.Nc1ccccc1>>C/C=C/C(C)Nc1ccccc1,47.7 ± 2.2,-15.9 ± 0.8
C=C/C=C/C.Nc1ccccc1>>C=CC(C=C)C1(N)C=CC=CC1,51.7 ± 0.9,20.5 ± 0.8
C=CC=C.Nc1ccccc1>>C=C[C@H]1C[C@H]2C=C[C@@H]1C(N)=C2,35.8 ± 0.8,4.6 ± 0.8
C=CC=C.Nc1ccccc1>>C=C[C@H](C)[C@@H]1C=CC=CC1=N,43.7 ± 0.8,5.7 ± 0.8
C=CC=C.Nc1ccccc1>>C=CCCC1C=CC=CC1=N,47.9 ± 0.8,6.3 ± 0.8
C=CC=C.Nc1ccccc1>>C=C/C=C/C1C=CCC(N)=C1,59.3 ± 0.9,8.9 ± 0.8
C=CC=C.Nc1ccccc1>>C=CC(=C)C1C=CCC=C1N,68.6 ± 0.8,9.8 ± 0.8
C=CC=C.Nc1ccccc1>>C/C=C/Cc1ccc(N)cc1,73.9 ± 0.8,-23.4 ± 0.8
B.C=C/C=C/c1cccs1>>BC1C=CS/C1=C/CC=C,18.2 ± 0.7,-14.5 ± 0.7
C=C/C=C/C(C)(C)C.FB(F)F>>CC(C)(C)/C=C/C(CF)B(F)F,43.3 ± 0.8,23.0 ± 0.8